[R]C=CC1CC1: calculated barriers for 7 substituents R (gas phase, no zero-point energy; closed-shell steps only; lowest routes found; from a machine-learned potential)

R = methoxycarbonyl: COC(=O)/C=C/C1CC1 → CCC=C=CC(=O)OC

R,barrier / eV,reaction energy / eV
isopropenyl,2.57 ± 0.09,0.15 ± 0.01
methylthio,2.64 ± 0.09,0.16 ± 0.02
methoxycarbonyl,2.68 ± 0.09,0.22 ± 0.02
isopropyl,2.79 ± 0.09,0.13 ± 0.01
methyl,2.81 ± 0.09,0.20 ± 0.01
H,2.82 ± 0.09,0.19 ± 0.01
chloromethyl,2.87 ± 0.09,0.23 ± 0.02